Calculated start, saddle point and product (electronic energies, gas phase; machine-learned potential, ±0.7 kcal/mol)

C=C1CCCC(C)N1O → CC1=[N+]([O-])C(C)CCC1 ([1,4] hydrogen shift)

Start (Å)
C -1.9 -1.8 -0.5
C -0.8 -1.2 -0.1
C -0.3 -1.2 1.4
C -0.1 0.2 1.9
C 0.8 1.0 1.0
C 0.3 0.9 -0.5
C 1.4 1.6 -1.4
N 0.1 -0.4 -0.9
O -0.4 -0.4 -2.2
H -2.2 -1.8 -1.5
H -2.4 -2.4 0.2
H 0.7 -1.7 1.4
H -1.0 -1.8 2.0
H -1.1 0.7 1.9
H 0.3 0.2 2.9
H 1.0 2.0 1.3
H 1.8 0.5 1.0
H -0.6 1.5 -0.5
H 1.6 2.6 -1.0
H 2.3 1.0 -1.4
H 1.0 1.7 -2.4
H 0.2 -0.9 -2.7

Saddle point (Å), 28.9 kcal/mol above the start
C -1.1 -2.2 -0.9
C -0.7 -1.1 -0.1
C -0.5 -1.0 1.4
C -0.2 0.4 1.9
C 0.8 1.1 1.0
C 0.3 1.2 -0.4
C 1.4 1.5 -1.4
N -0.4 -0.0 -0.8
O -0.5 -0.3 -2.2
H -2.0 -2.1 -1.4
H -1.1 -3.2 -0.3
H 0.4 -1.7 1.6
H -1.3 -1.5 1.9
H -1.2 0.9 1.9
H 0.1 0.4 2.9
H 1.0 2.1 1.4
H 1.7 0.5 1.0
H -0.5 2.0 -0.5
H 1.9 2.5 -1.1
H 2.1 0.7 -1.4
H 1.0 1.7 -2.4
H -0.5 -1.5 -2.0

Product (Å), -5.7 kcal/mol from the start
C -1.2 -2.2 -0.9
C -0.6 -1.0 -0.2
C -0.4 -1.0 1.3
C -0.2 0.4 1.8
C 0.8 1.1 1.0
C 0.3 1.2 -0.5
C 1.4 1.7 -1.4
N -0.3 -0.0 -1.0
O -0.6 -0.0 -2.2
H -2.2 -2.0 -1.3
H -1.2 -3.1 -0.2
H 0.5 -1.6 1.6
H -1.3 -1.5 1.7
H -1.2 0.9 1.8
H 0.1 0.3 2.9
H 1.0 2.1 1.4
H 1.7 0.5 1.0
H -0.5 2.0 -0.5
H 1.8 2.6 -1.0
H 2.2 0.9 -1.4
H 1.0 1.8 -2.4
H -0.6 -2.5 -1.7

Changing bonds at start, saddle and product (Å; atoms numbered as listed): O9–H22 0.96, 1.22, 2.52; C1–H22 3.17, 1.46, 1.09


Brc1ccccn1.[Cl-] → Clc1ccccn1.[Br-] (substitution at carbon)

Start (Å)
C 0.4 0.3 0.7
C 1.1 -0.9 0.3
C 0.6 -1.4 -0.9
N -0.4 -1.0 -1.7
C -1.0 0.1 -1.2
C -0.7 0.8 -0.0
Br -2.4 0.8 -2.3
H 0.6 0.8 1.6
H 1.9 -1.3 0.8
H 1.1 -2.3 -1.3
H -1.2 1.6 0.3
Cl 0.3 2.6 3.1

Saddle point (Å), 31.2 kcal/mol above the start
C -0.2 -0.5 1.2
C 0.7 -1.3 0.5
C 1.1 -0.9 -0.8
N 0.5 0.2 -1.4
C -0.3 0.9 -0.7
C -0.7 0.6 0.6
Br -2.0 1.4 -1.9
H -0.5 -0.8 2.2
H 1.2 -2.2 0.9
H 1.8 -1.5 -1.4
H -1.5 1.2 1.1
Cl 0.4 2.9 -0.6

Product (Å), -8.1 kcal/mol from the start
C -0.7 -0.5 0.1
C 0.3 -1.4 -0.0
C 1.6 -0.9 -0.2
N 1.9 0.4 -0.3
C 0.9 1.3 -0.2
C -0.4 0.9 -0.0
Br -4.1 0.2 0.3
H -1.8 -0.7 0.2
H 0.2 -2.4 0.0
H 2.5 -1.5 -0.2
H -1.2 1.6 0.0
Cl 1.3 3.0 -0.3

Changing bonds at start, saddle and product (Å; atoms numbered as listed): C5–Br7 1.91, 2.15, 5.17; C5–Cl12 5.13, 2.07, 1.75


CC(C)c1ccccn1.C[O-] → CC(C)c1c[c-]ccn1.CO (hydrogen transfer between molecules)

Start (Å)
C -0.5 -1.0 -0.9
C -1.9 -1.2 -0.5
C -2.5 -0.4 0.4
N -1.9 0.6 1.0
C -0.7 0.9 0.7
C 0.0 0.1 -0.3
C -0.0 2.1 1.3
C 1.2 1.7 2.1
C 0.3 3.2 0.3
H 0.0 -1.6 -1.7
H -2.4 -2.1 -1.0
H -3.5 -0.6 0.7
H 1.1 0.4 -0.5
H -0.8 2.5 2.0
H 1.0 0.9 2.9
H 1.6 2.6 2.6
H 2.0 1.3 1.5
H -0.6 3.5 -0.2
H 1.0 2.8 -0.4
H 0.7 4.1 0.8
C 1.1 -3.7 -2.1
O 0.8 -2.5 -2.8
H 0.7 -3.7 -1.1
H 2.2 -3.9 -2.0
H 0.6 -4.6 -2.6

Saddle point (Å), 6.0 kcal/mol above the start
C 0.6 1.3 0.6
C 1.8 1.7 0.0
C 2.4 1.0 -1.0
N 1.8 -0.1 -1.5
C 0.7 -0.6 -0.9
C 0.1 0.1 0.1
C 0.1 -1.8 -1.5
C -0.0 -2.9 -0.4
C -1.2 -1.6 -2.2
H 0.2 2.2 1.7
H 2.3 2.6 0.4
H 3.3 1.3 -1.5
H -0.9 -0.3 0.5
H 0.8 -2.2 -2.2
H -0.4 -3.8 -0.9
H 0.9 -3.1 0.0
H -0.7 -2.6 0.4
H -2.0 -1.2 -1.5
H -1.6 -2.5 -2.6
H -1.2 -0.8 -3.0
C -1.4 2.7 3.0
O -0.1 3.0 2.6
H -1.4 2.3 4.1
H -1.8 1.9 2.4
H -2.1 3.5 3.0

Product (Å), +5.4 kcal/mol from the start
C 0.7 1.4 0.7
C 1.9 1.7 -0.0
C 2.4 1.0 -1.0
N 1.9 -0.2 -1.5
C 0.7 -0.5 -0.9
C 0.2 0.2 0.1
C 0.1 -1.8 -1.4
C -0.0 -2.9 -0.4
C -1.2 -1.5 -2.1
H 0.1 2.4 1.9
H 2.4 2.6 0.3
H 3.3 1.3 -1.5
H -0.8 -0.2 0.5
H 0.8 -2.2 -2.2
H -0.4 -3.8 -0.8
H 0.9 -3.1 0.1
H -0.7 -2.5 0.4
H -2.0 -1.1 -1.4
H -1.7 -2.4 -2.5
H -1.2 -0.8 -2.9
C -1.6 2.5 2.9
O -0.3 3.0 2.7
H -1.7 2.1 3.9
H -1.8 1.7 2.2
H -2.3 3.3 2.8

Changing bonds at start, saddle and product (Å; atoms numbered as listed): C1–H10 1.12, 1.45, 1.71; H10–O22 1.70, 1.17, 1.05